Easiest reactions found, calculated (gas phase, no zero-point energy; reactants and products apart; closed-shell steps only)

Reactions of CC(C)=C(S)Cl.O/C(F)=N/CS

| product | reaction energy (kJ/mol) | barrier (kJ/mol) | kind |
|---|---|---|---|
| CC(C)=C(S)Cl.O=C(F)NCS | -87 ± 4 | 5 ± 4 |  |
| CC(C)C(S)(Cl)N(CS)C(=O)F | -117 ± 4 | 132 ± 4 | addition |
| C=NC(O)(F)C(C)(C)C(S)(S)Cl | -28 ± 4 | 192 ± 9 |  |
| CC(C)(C(=S)Cl)N(CS)C(O)F | -43 ± 4 | 202 ± 4 | addition |


Reactions of O[C@H]1C=CC[C@H]1F

| product | reaction energy (kJ/mol) | barrier (kJ/mol) | kind |
|---|---|---|---|
| F.OC1C=CC=C1 | 61 ± 2 | 244 ± 2 | loss of hydrogen fluoride |
| F.O=C1C=CCC1 | -25 ± 2 | 270 ± 2 | loss of hydrogen fluoride |
| FC1C=CC=C1.O | 66 ± 2 | 283 ± 2 | loss of water |
| F[C@@H]1CC[C@@H]2O[C@H]12 | 45 ± 2 | 319 ± 2 |  |
| O[C@H]1[C@H]2C[C@@H](F)[C@@H]12 | 118 ± 2 | 335 ± 9 |  |
| FC1C=C=CC1.O | 311 ± 9 | 376 ± 2 | loss of water |